Loss of acetone, calculated (electronic energies, gas phase; products apart; closed-shell steps only; ±0.7 kcal/mol)

reaction energy in kcal/mol
CC(C)(O)N(S)CCN | CC(C)=O.NCCNS | 10.0
C=C(CN)C(C)OC(C)C | C/C=C(\C)CN.CC(C)=O | 0.6
C/C(S)=C/COC(C)(C)N | C=CC(C)(N)S.CC(C)=O | 5.8
C/C(S)=C/COC(C)(C)N | C/C(S)=C/CN.CC(C)=O | 6.4